Calculated reactions, lowest barriers found (electronic energies, gas phase; relative to the pair in contact; products in contact; from a machine-learned potential, ±0.6 kcal/mol)

reaction, reaction energy, barrier (kcal/mol)
N#C/C=C\CN.[O-]O >> N#C/[C-]=C\CN.OO  -3  1
N#C/C=C\CN.[O-]O >> N#C[CH-]/C=C/N.OO  -12  2
N#C/C=C\CN.[O-]O >> N=C=C/C=C/[NH-].OO  11  44